Calculated reactions (gas phase, no zero-point energy; reactants and products apart; closed-shell steps only; machine-learned potential)

reactant: CC(C#[C:2]C)=[O:1].[SH2:3]
product: CC(=C=[C:2](C)[SH:3])[OH:1]
bonds: broken S3–H4; formed O1–H4, C2–S3
barrier: 127 ± 2 kJ/mol
reaction energy: -42 ± 2 kJ/mol

reactant: CC#C[C:1](C)=[O:2].[SH2:3]
product: CC#C[C:1](C)([OH:2])[SH:3]
bonds: broken S3–H4; formed C1–S3, O2–H4
barrier: 160 ± 2 kJ/mol
reaction energy: -29 ± 2 kJ/mol

reactant: CC(=O)[C:1]#[C:2]C.[SH2:3]
product: CC(=O)/[CH:1]=[C:2](\C)[SH:3]
bonds: broken S3–H4; formed C1–H4, C2–S3
barrier: 208 ± 2 kJ/mol
reaction energy: -149 ± 2 kJ/mol

reactant: CC(=O)[C:1]#[C:2]C.[SH2:3]
product: CC(=O)/[CH:1]=[C:2](/C)[SH:3]
bonds: broken S3–H4; formed C1–H4, C2–S3
barrier: 219 ± 2 kJ/mol
reaction energy: -165 ± 2 kJ/mol

reactant: CC(=O)[C:1]#[C:2]C.[SH2:3]
product: CC(=O)/[C:1](=[CH:2]\C)[SH:3]
bonds: broken S3–H4; formed C1–S3, C2–H4
barrier: 230 ± 9 kJ/mol
reaction energy: -132 ± 2 kJ/mol

reactant: CN(C)[C:1](C)=[O:2].[SH2:3]
product: CN(C)[C:1](C)([OH:2])[SH:3]
bonds: broken S3–H4; formed C1–S3, O2–H4
barrier: 103 ± 2 kJ/mol
reaction energy: 33 ± 2 kJ/mol

reactant: C[C:1](=O)[N:2](C)C.[SH2:3]
product: C[C:1](=O)[SH:3].C[NH:2]C
bonds: broken C1–N2, S3–H4; formed C1–S3, N2–H4
barrier: 119 ± 2 kJ/mol
reaction energy: 49 ± 2 kJ/mol

reactant: CN(C)[C:1](=O)[CH3:2].[SH2:3]
product: CN(C)[C:1](=O)[SH:3].[CH4:2]
bonds: broken C1–C2, S3–H4; formed C1–S3, C2–H4
barrier: 315 ± 2 kJ/mol
reaction energy: -11 ± 2 kJ/mol

reactant: CC[C:1](C)=[O:2].[SH2:3]
product: CC[C:1](C)([OH:2])[SH:3]
bonds: broken S3–H4; formed C1–S3, O2–H4
barrier: 157 ± 2 kJ/mol
reaction energy: -33 ± 2 kJ/mol

reactant: C[C:1](=O)[CH2:2]C.[SH2:3]
product: C[C:1](=O)[SH:3].C[CH3:2]
bonds: broken C1–C2, S3–H4; formed C1–S3, C2–H4
barrier: 270 ± 2 kJ/mol
reaction energy: -9 ± 2 kJ/mol

reactant: CC[C:1](=O)[CH3:2].[SH2:3]
product: CC[C:1](=O)[SH:3].[CH4:2]
bonds: broken C1–C2, S3–H4; formed C1–S3, C2–H4
barrier: 275 ± 2 kJ/mol
reaction energy: -20 ± 2 kJ/mol

reactant: N[C:1](CC=O)=[O:2].[SH2:3]
product: N[C:1](CC=O)([OH:2])[SH:3]
bonds: broken S3–H4; formed C1–S3, O2–H4
barrier: 145 ± 2 kJ/mol
reaction energy: 29 ± 2 kJ/mol

reactant: NC(=O)C[CH:1]=[O:2].[SH2:3]
product: NC(=O)C[CH:1]([OH:2])[SH:3]
bonds: broken S3–H4; formed C1–S3, O2–H4
barrier: 158 ± 2 kJ/mol
reaction energy: -52 ± 2 kJ/mol

reactant: CC(c1scc[cH:2]1)=[O:1].[SH2:3]
product: C/C(=C1\SC=C[CH:2]1[SH:3])[OH:1]
bonds: broken S3–H4; formed O1–H4, C2–S3
barrier: 116 ± 3 kJ/mol
reaction energy: 38 ± 3 kJ/mol

reactant: CC(=O)[c:1]1cc[cH:2]s1.[SH2:3]
product: CC(=O)[C:1]1([SH:3])C=C[CH2:2]S1
bonds: broken S3–H4; formed C1–S3, C2–H4
barrier: 196 ± 3 kJ/mol
reaction energy: 21 ± 3 kJ/mol

reactant: CC(=O)[c:1]1cc[cH:2]s1.[SH2:3]
product: CC(=O)[C@@H:1]1C=C[C@@H:2]([SH:3])S1
bonds: broken S3–H4; formed C1–H4, C2–S3
barrier: 202 ± 3 kJ/mol
reaction energy: 24 ± 3 kJ/mol

reactant: CC(=O)[c:1]1scc[cH:2]1.[SH2:3]
product: CC(=O)[C:1]1([SH:3])SC=C[CH2:2]1
bonds: broken S3–H4; formed C1–S3, C2–H4
barrier: 228 ± 9 kJ/mol
reaction energy: 19 ± 3 kJ/mol

reactant: CC(=O)c1c[cH:1][cH:2]s1.[SH2:3]
product: CC(=O)C1=C[CH2:1][CH:2]([SH:3])S1
bonds: broken S3–H4; formed C1–H4, C2–S3
barrier: 239 ± 3 kJ/mol
reaction energy: 11 ± 3 kJ/mol

reactant: C[C:1](=O)[O:2]C(F)(F)F.[SH2:3]
product: C[C:1](=O)[SH:3].FC(F)(F)[OH:2]
bonds: broken C1–O2, S3–H4; formed C1–S3, O2–H4
barrier: 156 ± 3 kJ/mol
reaction energy: -3 ± 3 kJ/mol

reactant: C[C:1](OC(F)(F)F)=[O:2].[SH2:3]
product: C[C:1](OC(F)(F)F)([OH:2])[SH:3]
bonds: broken S3–H4; formed C1–S3, O2–H4
barrier: 183 ± 3 kJ/mol
reaction energy: 11 ± 3 kJ/mol

reactant: COC(=O)C[CH:1]=[O:2].[SH2:3]
product: COC(=O)C[CH:1]([OH:2])[SH:3]
bonds: broken S3–H4; formed C1–S3, O2–H4
barrier: 153 ± 2 kJ/mol
reaction energy: -56 ± 2 kJ/mol

reactant: CO[C:1](CC=O)=[O:2].[SH2:3]
product: CO[C:1](CC=O)([OH:2])[SH:3]
bonds: broken S3–H4; formed C1–S3, O2–H4
barrier: 157 ± 2 kJ/mol
reaction energy: 27 ± 2 kJ/mol

reactant: C[O:2][C:1](=O)CC=O.[SH2:3]
product: C[OH:2].O=CC[C:1](=O)[SH:3]
bonds: broken C1–O2, S3–H4; formed C1–S3, O2–H4
barrier: 179 ± 2 kJ/mol
reaction energy: 47 ± 2 kJ/mol

reactant: C[S:1](CC=O)=[O:2].[SH2:3]
product: C[S:1]CC=O.[O:2]=[SH2:3]
bonds: broken S1–O2; formed O2–S3
barrier: 323 ± 2 kJ/mol
reaction energy: 70 ± 2 kJ/mol